Easiest computed reactions found for CSC(=O)Cc1cccs1, by partner (gas phase, no zero-point energy; relative to separate molecules; closed-shell steps only; ±0.04 eV)

| partner | products | barrier (eV) | reaction energy (eV) |
|---|---|---|---|
| methyl azide | CSC(=O)C[C@@]12SC=C[C@@H]1N=NN2C | 1.17 | -0.45 |
| methyl vinyl ether | COC(C)O/C(=C\c1cccs1)SC | 1.35 | -0.23 |
| 1,3-butadiene | CSC(=O)C[C@@]12CC=CC[C@@H]1C=CS2 | 1.35 | -0.94 |
| furan | CSC(=O)CC1=C[C@@H]2[C@H](S1)[C@H]1C=C[C@@H]2O1 | 1.41 | 0.22 |
| formic acid | CSC(=O)CC1=CC(OC=O)CS1 | 1.71 | 0.18 |
| boron trifluoride | CSC1([OH+][B-](F)(F)F)CC2=C1C=CS2 | 3.37 | 1.23 |